Calculated barriers (gas phase, electronic energies; machine-learned potential)

From CC(=O)OCOCC1CC1
- C=O.CC(=O)OCC1CC1: activation energy 54.2 ± 0.4 kcal/mol
- C=CCCOCOC(C)=O: activation energy 70.5 ± 2.0 kcal/mol
- C=C(C)COCOC(C)=O: activation energy 70.5 ± 2.0 kcal/mol
- CC/C=C/OCOC(C)=O: activation energy 73.1 ± 2.0 kcal/mol
- C[C@@]1(O)OCO[C@H]1C1CC1: activation energy 88.7 ± 0.4 kcal/mol


From C=C(C)COCCC
- C=C(C)C.CCC=O: activation energy 48.2 ± 0.4 kcal/mol
- C=C(C)C=O.CCC: activation energy 87.7 ± 0.3 kcal/mol
- C[C@@H]1COC[C@@H](C)C1: activation energy 106.6 ± 0.4 kcal/mol